Calculated barriers (gas phase, electronic energies; relative to separate molecules; closed-shell steps only)

# CC=C=C1N=CC1=O.CCO[SiH2]O
  CCO[Si@H](O)[C@H](C)/C=C1/N=CC1=O   Ea = 165 ± 4 kJ/mol  (addition)
  CCO[SiH2]O/C(CC)=C1\N=CC1=O   Ea = 240 ± 4 kJ/mol  (addition)

* * *

# C=C1NCO[C@H](C)[C@@H]1Br
  CC1=NCO[C@H](C)[C@@H]1Br   Ea = 262 ± 3 kJ/mol  ([1,3] hydrogen shift)
  C=C(NC=O)C(Br)CC   Ea = 386 ± 9 kJ/mol

* * *

# F[C@]12CC[C@@]1(F)C2
  FC1=C(F)CCC1   Ea = 298 ± 2 kJ/mol
  C=C(F)C1(F)CC1   Ea = 316 ± 2 kJ/mol
  FC[C@@]12C[C@]1(F)C2   Ea = 394 ± 2 kJ/mol